Reactions found by calculation (electronic energies, gas phase; reactants and products apart; machine-learned potential)

C=C(C)[CH2:1][CH:2](CC)[Cl:3]>>C=C(C)/[CH:1]=[CH:2]/CC.[ClH:3]
broken C1–H4, C2–Cl3; formed Cl3–H4
energy change +16 ± 1 kcal/mol, Ea = 52 ± 1 kcal/mol

CC([CH2:1][CH:2](Cl)[CH2:4]C)=[CH2:3]>>C/[CH:4]=[CH:2]/Cl.CC(=[CH2:1])[CH3:3]
broken C1–C2, C4–H5; formed C3–H5
energy change +25 ± 1 kcal/mol, Ea = 62 ± 1 kcal/mol

CC([CH2:1][CH:2](Cl)[CH2:4]C)=[CH2:3]>>C/[CH:4]=[CH:2]\Cl.CC(=[CH2:1])[CH3:3]
broken C1–C2, C4–H5; formed C3–H5
energy change +24 ± 1 kcal/mol, Ea = 63 ± 1 kcal/mol


C[N+](=[CH2:2])[O-:3].ClCCC[NH2:1]>>CN([CH2:2][NH:1]CCCCl)[OH:3]
broken N1–H4; formed N1–C2, H4–O3
energy change -16 ± 1 kcal/mol, Ea = 22 ± 1 kcal/mol

C[N+](=[CH2:2])[O-:3].NC[CH2:1]CCl>>CN([CH2:2][CH:1](CN)CCl)[OH:3]
broken C1–H4; formed C1–C2, H4–O3
energy change -20 ± 1 kcal/mol, Ea = 44 ± 1 kcal/mol

C=[N+:2]([CH3:3])[O-:4].ClCCC[NH2:1]>>C=[N:2][OH:4].ClCCC[NH:1][CH3:3]
broken N1–H5, N2–C3; formed N1–C3, H5–O4
energy change -4 ± 1 kcal/mol, Ea = 66 ± 1 kcal/mol

C[N+](=[CH2:3])[O-:4].ClCC[CH2:1][NH2:2]>>CN([CH2:3][NH2:2])[O:4][CH2:1]CCCl
broken C1–N2; formed C1–O4, N2–C3
energy change -14 ± 1 kcal/mol, Ea = 103 ± 2 kcal/mol